Easiest computed reactions found for C=C(C)COC, by partner (gas phase, no zero-point energy; relative to separate molecules; machine-learned potential)

- ozone → COCC1(C)COOO1 (barrier 13 ± 2 kJ/mol, reaction energy -246 ± 2 kJ/mol)
- hydroxyborane → COCC(C)(C)BO (barrier 66 ± 2 kJ/mol, reaction energy -134 ± 2 kJ/mol)
- 1,3-butadiene → COCC1(C)CC=CCC1 (barrier 102 ± 2 kJ/mol, reaction energy -182 ± 2 kJ/mol)
- hydrogen bromide → COCC(C)(C)Br (barrier 104 ± 2 kJ/mol, reaction energy -100 ± 2 kJ/mol)
- vinyl alcohol → COCC(C)(C)CC=O (barrier 120 ± 2 kJ/mol, reaction energy -135 ± 2 kJ/mol)
- imidazole → COC[C@@]1(C)C[C@@H]2N=C[C@H]1N2 (barrier 125 ± 3 kJ/mol, reaction energy -28 ± 3 kJ/mol)
- formic acid → COCC(C)(C)OC=O (barrier 132 ± 2 kJ/mol, reaction energy -71 ± 2 kJ/mol)
- N,N-dimethylvinylamine → CO/C=C(/C)CC(C)N(C)C (barrier 151 ± 3 kJ/mol, reaction energy -92 ± 3 kJ/mol)